Easiest computed reactions found for CC(=O)/C=C/CC(=O)O, by partner (gas phase, electronic energies; relative to separate molecules; ±0.6 kcal/mol)

cyclopentadiene: CC(=O)[C@H]1[C@H](CC(=O)O)[C@H]2C=C[C@@H]1C2, barrier 15 kcal/mol, ΔE -27 kcal/mol
vinyl alcohol: CC(=O)/C=C/CC(=O)OC(C)O, barrier 27 kcal/mol, ΔE -23 kcal/mol
isoprene: CC1=CCC(C)(/C=C/CC(=O)O)OC1, barrier 33 kcal/mol, ΔE -18 kcal/mol
2-methoxybutadiene: COC1=CCC(C)(/C=C/CC(=O)O)OC1, barrier 36 kcal/mol, ΔE -17 kcal/mol
phosphine: C/C(=C/CCC(=O)O)OP, barrier 42 kcal/mol, ΔE -16 kcal/mol